CC(=O)NS(C)=O with 6 partners: lowest calculated barriers found (gas phase, electronic energies; relative to separate molecules; products in contact; machine-learned potential, ±0.8 kcal/mol)

nitrone: C/C([O-])=N/[S+](C)OCN(C)O, barrier 2.4 kcal/mol, ΔE -2.6 kcal/mol
phosphaethene: CPO[S+](C)/N=C(/C)[O-], barrier 17.1 kcal/mol, ΔE -22.4 kcal/mol
performic acid: CC(=O)/N=S(/C)OC(O)OO, barrier 21.0 kcal/mol, ΔE +8.6 kcal/mol
dimethylamine: C/C([O-])=N/S(C)=O.C[NH2+]C, barrier 30.6 kcal/mol, ΔE -11.3 kcal/mol
furan: C/C([O-])=N/[S+](C)OC1CC=CO1, barrier 43.6 kcal/mol, ΔE +9.5 kcal/mol
1,3-butadiene: C=CCCO[S+](C)/N=C(/C)[O-], barrier 46.0 kcal/mol, ΔE +3.2 kcal/mol